Calculated reactions (electronic energies, gas phase; products apart; ±0.6 kcal/mol)

C=C(CC)[CH2:1][CH:2](CO)[Br:3]>>C=C(CC)/[CH:1]=[CH:2]/CO.[BrH:3]
broken C1–H4, C2–Br3; formed Br3–H4
Ea = 51.0 kcal/mol, energy change 19.6 kcal/mol

CC[C:2](CC(Br)C[OH:3])=[CH2:1]>>CC[C@:2]1([CH3:1])C[C@H](Br)C[O:3]1
broken O3–H4; formed C1–H4, C2–O3
Ea = 55.3 kcal/mol, energy change -11.0 kcal/mol

C=C(CC)C[CH:1]([Br:2])[CH2:3]O>>C=C(CC)C/[CH:1]=[CH:3]\O.[BrH:2]
broken C1–Br2, C3–H4; formed Br2–H4
Ea = 57.0 kcal/mol, energy change 17.8 kcal/mol

C=C(CC)C[CH:1](Br)[CH2:2][OH:3]>>C=C(CC)C[C:1](Br)=[CH2:2].[OH2:3]
broken C1–H4, C2–O3; formed O3–H4
Ea = 74.2 kcal/mol, energy change 13.6 kcal/mol

CC[C:2](CC(Br)C[OH:3])=[CH2:1]>>CC[C@@H:2]1C[C@H](Br)C[O:3][CH2:1]1
broken O3–H4; formed C1–O3, C2–H4
Ea = 75.7 kcal/mol, energy change -11.2 kcal/mol

C=C(CC)C[CH:1](Br)[CH2:2][OH:3]>>C=C(CC)C[CH2:1]Br.[CH2:2]=[O:3]
broken C1–C2, O3–H4; formed C1–H4
Ea = 98.4 kcal/mol, energy change 21.9 kcal/mol

* * *

C[C@@H](OCN)[C@@:1](C)([OH:2])[Cl:3]>>CC(OCN)[C:1](C)=[O:2].[ClH:3]
broken C1–Cl3, O2–H4; formed Cl3–H4
Ea = 37.4 kcal/mol, energy change 8.4 kcal/mol

C[C@@H](OCN)[C@:1](O)([CH3:2])[Cl:3]>>CC(OCN)[C:1](O)=[CH2:2].[ClH:3]
broken C1–Cl3, C2–H4; formed Cl3–H4
Ea = 43.0 kcal/mol, energy change 17.6 kcal/mol

C[C@H]([C@@](C)(O)Cl)[O:1][CH2:2][NH2:3]>>C[C@H]([C@@](C)(O)Cl)[OH:1].[CH2:2]=[NH:3]
broken O1–C2, N3–H4; formed O1–H4
Ea = 54.7 kcal/mol, energy change 12.9 kcal/mol

C[C@](O)(Cl)[C@@H:1](C)[O:2][CH2:3]N>>CC(O)(Cl)[C:1](C)=[O:2].N[CH3:3]
broken C1–H4, O2–C3; formed C3–H4
Ea = 58.4 kcal/mol, energy change 3.9 kcal/mol

C[C@](O)(Cl)[C@@H:2]([CH3:1])[O:3]CN>>CC(O)(Cl)[CH:2]=[CH2:1].NC[OH:3]
broken C1–H4, C2–O3; formed O3–H4
Ea = 64.5 kcal/mol, energy change 17.7 kcal/mol

C[C@@H](OCN)[C@@:1](Cl)([CH3:2])[OH:3]>>CC(OCN)[C:1](Cl)=[CH2:2].[OH2:3]
broken C1–O3, C2–H4; formed O3–H4
Ea = 77.8 kcal/mol, energy change 18.5 kcal/mol